Computed reactions and their energies (gas phase, electronic energies; reactants and products apart; ±4 kJ/mol)

reaction, reaction energy (kJ/mol)
NSOC(=O)O.O/C(Cl)=C1\CS1>>Cl.NSOC(=O)O.O=C=C1CS1,58
NSOC(=O)O.O/C(Cl)=C1\CS1>>NSOC(O)(O)C1(C(=O)Cl)CS1,-105
NSOC(=O)O.O/C(Cl)=C1\CS1>>NSC1(C(=O)Cl)CS1.O=C(O)O,-163